Easiest reactions found, calculated (gas phase, no zero-point energy; products apart; closed-shell steps only; from a machine-learned potential)

reaction, barrier, reaction energy (kJ/mol)
C/C=C\SC(C)=O>>C/C=C\OC(C)=S,235 ± 2,55 ± 2
C/C=C\SC(C)=O>>C=CC=S.CC=O,245 ± 2,137 ± 2
C/C=C\SC(C)=O>>C=C=O.CCC=S,271 ± 2,143 ± 2
C/C=C\SC(C)=O>>C=C(O)S/C=C\C,295 ± 2,85 ± 2
C/C=C\SC(C)=O>>CC=C=S.C[C]O,369 ± 2,363 ± 2
CCC[S+]1[BH2-]S1>>B=S.CCCS,225 ± 9,29 ± 2
CCC[S+]1[BH2-]S1>>CCC[SH+]B[S-],225 ± 9,24 ± 2
CCC[S+]1[BH2-]S1>>CCC[BH-]1S[SH+]1,230 ± 2,-4 ± 2
CCC[S+]1[BH2-]S1>>C=CC.[BH2-]1S[SH+]1,247 ± 2,123 ± 2
CCC[S+]1[BH2-]S1>>CC/C=[S+]/[BH2-]S,261 ± 9,56 ± 2
CCC[S+]1[BH2-]S1>>CC/C=[S+]\[BH2-]S,270 ± 9,66 ± 2
CC/C(C#CN)=N/N>>CCC(=C=CN)N=N,154 ± 2,33 ± 2
CC/C(C#CN)=N/N>>CC/C(=C\[C]N)N=N,186 ± 3,94 ± 2
C=NCC/C(C)=N\C(=O)CO>>C=NC/C=C(C)\N=C(/O)CO,135 ± 3,27 ± 3
C=NCC/C(C)=N\C(=O)CO>>C=C1CCNCN1C(=O)CO,184 ± 3,-61 ± 3
C=NCC/C(C)=N\C(=O)CO>>C=NCC/C(C)=N\C1(O)CO1,197 ± 3,115 ± 3
C=NCC/C(C)=N\C(=O)CO>>C=NCCC(C)N=C=O.C=O,224 ± 3,53 ± 3
C=NCC/C(C)=N\C(=O)CO>>CC1=CCNCN1C(=O)CO,232 ± 3,-56 ± 3
C=NCC/C(C)=N\C(=O)CO>>C=N[C@@H]1C[C@@H](C)N=C(CO)O1,251 ± 3,-28 ± 3
C=NCC/C(C)=N\C(=O)CO>>C=NCC/C(C)=N\C(O)=C/O,295 ± 3,65 ± 3
C=C=C=NC(=S)C1=CN=CC1>>C=C(C#N)C1N=CCC1=C=S,123 ± 3,-126 ± 3
C=C=C=NC(=S)C1=CN=CC1>>C=C=C=NC(=S)C1C=CN=C1,138 ± 3,37 ± 3
C=C=C=NC(=S)C1=CN=CC1>>C=CC#N.S=C=C1C=CN=C1,164 ± 3,-63 ± 3
C=C=C=NC(=S)C1=CN=CC1>>C=C1C2=NC(=S)[C@@]23C=N[C@@H]1C3,192 ± 3,4 ± 3
CNC1C(=N)C(=O)C1(F)F>>C/N=C/C(F)(F)C(=O)C=N,220 ± 3,-38 ± 3
CNC1C(=N)C(=O)C1(F)F>>CNC(=C=N)C(F)(F)C=O,234 ± 4,28 ± 3
CNC1C(=N)C(=O)C1(F)F>>CNCC(F)(F)C(=O)C#N,367 ± 3,-72 ± 3
CC(C=O)N(C)NS>>CC(C=O)[NH+](C)N[S-],131 ± 2,89 ± 2
COB(CO)C(=O)CO>>C=C=O.COB(O)CO,205 ± 3,-97 ± 3
COB(CO)C(=O)CO>>COB1COC1(O)CO,227 ± 3,57 ± 3
COB(CO)C(=O)CO>>COB(CO)C1(O)CO1,242 ± 3,69 ± 3
COB(CO)C(=O)CO>>COB(CO)OCC=O,255 ± 3,-117 ± 3
COB(CO)C(=O)CO>>C=O.COBCO.[C-]#[O+],280 ± 3,114 ± 3
COB(CO)C(=O)CO>>COB1CO1.O=CCO,287 ± 3,52 ± 3
COB(CO)C(=O)CO>>C=O.COB(C=O)CO,461 ± 3,126 ± 3